Calculated reactions, lowest barriers found (gas phase, no zero-point energy; reactants and products apart; from a machine-learned potential)

C=C(C)C=C=O.CC(=O)C(C)=S
  CC(=S)C1(C)CC(C)=CC(=O)O1   energy change -45.6 ± 0.8 kcal/mol; Ea = 15.8 ± 0.9 kcal/mol  ([4+2] cycloaddition)
  C=C(C)C#COC(C)(S)C(C)=O   energy change 19.6 ± 0.8 kcal/mol; Ea = 40.0 ± 0.9 kcal/mol  (addition)
  C=C(C)CC(=O)OC(=C)C(C)=S   energy change -21.8 ± 0.8 kcal/mol; Ea = 40.1 ± 0.8 kcal/mol  (addition)

C1=CCSC=C1.O/C(F)=C(\O)S
  OC(=S)[C@@](O)(F)[C@H]1CC=CCS1   energy change -38.0 ± 0.8 kcal/mol; Ea = 17.6 ± 0.8 kcal/mol  (addition)

C=C1NN1CC.C=Nc1cnoc1
  CCN1N[C@@]12CN=C1C=NO[C@@H]1C2   energy change -38.4 ± 0.9 kcal/mol; Ea = 23.1 ± 0.9 kcal/mol  ([4+2] cycloaddition)
  CCN1N[C@@]12CCN=C1C=NO[C@@H]12   energy change -36.8 ± 0.9 kcal/mol; Ea = 26.6 ± 0.9 kcal/mol  ([4+2] cycloaddition)

O[C@@H]1N[C@]12CS2
  NC1(C=O)CS1   energy change -31.0 ± 0.4 kcal/mol; Ea = 42.4 ± 0.4 kcal/mol
  OC1N=C1CS   energy change -0.8 ± 0.4 kcal/mol; Ea = 44.9 ± 0.5 kcal/mol
  O[C@@H]1N[C@H]1C=S   energy change -6.0 ± 0.4 kcal/mol; Ea = 57.9 ± 0.4 kcal/mol
  C1=NC12CS2.O   energy change 24.2 ± 0.4 kcal/mol; Ea = 65.4 ± 0.5 kcal/mol  (loss of water)

C=C=NC(C)Br.N=C=C(O)Br
  C/C(=N\C(C)Br)C(=O)C(=N)Br   energy change -61.3 ± 0.8 kcal/mol; Ea = 13.0 ± 0.8 kcal/mol
  C/C(=N\C(C)Br)C(=N)C(=O)Br   energy change -65.2 ± 0.8 kcal/mol; Ea = 13.4 ± 0.8 kcal/mol  (addition)
  C[C@@H](Br)/N=C\C[C@](O)(Br)C#N   energy change -58.6 ± 0.8 kcal/mol; Ea = 26.0 ± 0.8 kcal/mol  (addition)
  C=C=NC(C)Br.N#CC(O)Br   energy change -29.4 ± 0.8 kcal/mol; Ea = 27.9 ± 0.8 kcal/mol  (hydrogen shift, carried by another molecule)

C=C1C=[C-][S+]=C1O
  C=C([C]O)C=C=S   energy change 15.6 ± 0.5 kcal/mol; Ea = 30.0 ± 0.5 kcal/mol  (ring opening)
  CC1=C[C]SC1=O   energy change -20.9 ± 2.1 kcal/mol; Ea = 31.6 ± 2.1 kcal/mol  ([1,4] hydrogen shift)
  C#CSC(O)=C=C   energy change 6.6 ± 0.5 kcal/mol; Ea = 31.9 ± 0.5 kcal/mol  (ring opening)
  C=C1C[C]SC1=O   energy change -18.5 ± 0.5 kcal/mol; Ea = 60.1 ± 0.5 kcal/mol  ([1,4] hydrogen shift)
  C=C1C=CSC1=O   energy change -70.2 ± 0.5 kcal/mol; Ea = 64.2 ± 0.8 kcal/mol  ([1,4] hydrogen shift)